Substituent effects on [R]CC(=O)F with phosphaethene (addition), computed (electronic energies, gas phase; relative to separate molecules; lowest routes found; ±3 kJ/mol)

R = cyclopropyl: C=P.O=C(F)CC1CC1 → C=PC(O)(F)CC1CC1

| R | barrier (kJ/mol) | reaction energy (kJ/mol) |
|---|---|---|
| methoxycarbonyl | 176 | -23 |
| carboxy | 179 | -35 |
| methylthio | 185 | -29 |
| methylsulfonyl | 186 | -27 |
| cyclopropyl | 188 | -12 |
| 2-thienyl | 190 | -23 |
| dihydroxyboryl | 208 | -7 |